Calculated relative energies of isomers, kcal/mol (gas phase, no zero-point energy; best shapes found; machine-learned potential, ±0.6 kcal/mol)

COC(CC(N)=O)OC  0
CO[C@@H]1C[C@@](N)(O)CO1  6
COC(CC(=N)O)OC  13
COC(/C=C(\N)O)OC  24
COC(/C=C(/N)O)OC  26